Partners for C#CC(N)=O: lowest calculated barriers found (gas phase, electronic energies; relative to separate molecules; closed-shell steps only; from a machine-learned potential)

| partner | products | barrier (kJ/mol) | reaction energy (kJ/mol) |
|---|---|---|---|
| ozone | NC(=O)C1=COOO1 | 32 ± 2 | -278 ± 2 |
| nitrone | CN1CC=C(C(N)=O)O1 | 37 ± 3 | -215 ± 3 |
| isoprene | CC1=CCC(C(N)=O)=CC1 | 85 ± 3 | -271 ± 3 |
| 2-methoxybutadiene | COC1=CCC(C(N)=O)=CC1 | 89 ± 3 | -271 ± 3 |
| vinyl alcohol | C#CC(N)(O)CC=O | 107 ± 2 | -36 ± 2 |
| acetic acid | CC(=O)O/C=C/C(N)=O | 114 ± 3 | -131 ± 3 |
| silane | C=C=C(N)O[SiH3] | 119 ± 2 | -119 ± 2 |
| phenol | NC(=O)C1=C[C@H]2C=C[C@]1(O)C=C2 | 121 ± 4 | -48 ± 4 |
| phosphine | C=C=C(N)OP | 205 ± 2 | -13 ± 2 |
| trimethylamine | CN(C)CC=C=C(N)O | 257 ± 3 | -7 ± 3 |